Calculated reactions, lowest barriers found (gas phase, no zero-point energy; reactants and products apart; machine-learned potential, ±2 kJ/mol)

C#CS.CNC/C=C/Cl

| product | barrier (kJ/mol) | reaction energy (kJ/mol) |
|---|---|---|
| CNCC(C=C=S)CCl | 99 | -172 |
| CN/C=C/C(Cl)/C=C/S | 130 | -198 |
| C=C(S)C(Cl)/C=C\NC | 138 | -197 |

* * *

CCNC(C)(C)S

| product | barrier (kJ/mol) | reaction energy (kJ/mol) |
|---|---|---|
| CC[NH2+]C(C)(C)[S-] | 124 | 78 |
| C=C(C)NCC.S | 162 | 72 |
| C=C(C)S.CCN | 307 | 88 |
| C=C.CC(C)(N)S | 317 | 84 |